Easiest reactions found, calculated (electronic energies, gas phase; reactants and products apart; closed-shell steps only; machine-learned potential)

Reactions of CC(=N)CN.CCO

| product | barrier (kcal/mol) | reaction energy (kcal/mol) |
|---|---|---|
| CCOC(C)(N)CN | 35.7 ± 0.6 | -13.8 ± 0.6 |
| CC(N)(CN)CCO | 85.0 ± 0.6 | -15.1 ± 0.6 |
| C.CCOC(=N)CN | 86.7 ± 0.6 | -8.7 ± 0.6 |
| CCOC(C)=N.CN | 89.0 ± 0.6 | -4.3 ± 0.6 |
| CCONC(C)CN | 93.5 ± 0.6 | 23.2 ± 0.6 |

Reactions of CC(=N)Cl

| product | barrier (kcal/mol) | reaction energy (kcal/mol) |
|---|---|---|
| CC#N.Cl | 40.4 ± 0.3 | 3.3 ± 0.3 |
| C=C=N.Cl | 46.9 ± 0.3 | 31.2 ± 0.3 |
| C=C(N)Cl | 72.0 ± 0.3 | 9.5 ± 0.3 |
| N=CCCl | 87.9 ± 0.3 | 9.9 ± 0.3 |
| CCl.[C-]#[NH+] | 101.6 ± 0.3 | 33.2 ± 0.3 |
| C.N#CCl | 105.8 ± 0.4 | 21.5 ± 0.3 |

Reactions of CC1=C(CO)C(C)CS1

| product | barrier (kcal/mol) | reaction energy (kcal/mol) |
|---|---|---|
| C=C1SCC(C)C1=C.O | 64.7 ± 0.7 | 12.2 ± 0.6 |
| CC(=S)C(CO)=C(C)C | 74.6 ± 0.6 | 18.1 ± 0.6 |
| C=O.CC1=CC(C)CS1 | 75.5 ± 0.6 | 20.5 ± 0.6 |
| CC/C=C(/CO)C(C)=S | 81.5 ± 0.7 | 17.9 ± 0.7 |
| C=C(C)C(CO)C(C)=S | 82.2 ± 0.7 | 18.9 ± 0.6 |

Reactions of CC#CCC=N.F

| product | barrier (kcal/mol) | reaction energy (kcal/mol) |
|---|---|---|
| CC#CCC(N)F | 27.0 ± 0.5 | -16.8 ± 0.5 |
| C/C(F)=C1\CC1N | 42.9 ± 0.5 | -2.1 ± 0.5 |
| C/C=C(/F)CC=N | 51.8 ± 0.5 | -22.8 ± 0.5 |

Reactions of C#[N+][O-].CC(=N)Cc1ccccc1

| product | barrier (kcal/mol) | reaction energy (kcal/mol) |
|---|---|---|
| N=C(C/C=N\O)Cc1ccccc1 | 47.2 ± 0.9 | -33.2 ± 0.9 |

Reactions of NO[C@@H](N)[C@H](O)Br

| product | barrier (kcal/mol) | reaction energy (kcal/mol) |
|---|---|---|
| Br.NOC(N)C=O | 40.0 ± 0.5 | 17.1 ± 0.5 |
| NO[C@H](O)[C@@H](N)Br | 44.7 ± 0.5 | -2.5 ± 0.5 |
| Br.NO/C(N)=C/O | 53.6 ± 0.5 | 23.7 ± 0.5 |
| N=CC(O)Br.NO | 57.0 ± 0.5 | 19.2 ± 0.5 |
| Br.NO/C(N)=C\O | 66.4 ± 0.5 | 30.2 ± 0.5 |

Reactions of COCC=N

| product | barrier (kcal/mol) | reaction energy (kcal/mol) |
|---|---|---|
| C=CN.C=O | 53.1 ± 0.3 | 9.6 ± 0.3 |
| CO/C=C/N | 67.4 ± 0.3 | 1.7 ± 0.4 |
| COC1CN1 | 73.5 ± 2.0 | 12.8 ± 0.3 |
| C/[NH+]=C\C[O-] | 74.9 ± 0.4 | 34.7 ± 0.3 |
| C=C=N.CO | 80.9 ± 0.4 | 19.5 ± 0.4 |
| C#N.COC | 92.9 ± 0.4 | 9.3 ± 0.3 |
| COC=C=N.[H][H] | 93.2 ± 0.4 | 46.3 ± 0.3 |
| COCC#N.[H][H] | 101.1 ± 0.3 | 17.4 ± 0.3 |

Reactions of C=CN(C)C.CC(=O)CC=N

| product | barrier (kcal/mol) | reaction energy (kcal/mol) |
|---|---|---|
| CC(=O)C/C=N\CCN(C)C | 54.1 ± 0.8 | -11.0 ± 0.8 |